Calculated reactions and barriers (gas phase, no zero-point energy; relative to separate molecules; from a machine-learned potential)

reactant: C=CO[C:2]#[CH:1].ClC#CC1=[CH:3][S:4]1
product: C=CO[C:2]1=[CH:1][CH:3]1C(C#CCl)=[S:4]
bonds: broken C3–S4; formed C1–C3, C2–C3
barrier: 0.73 ± 0.03 eV
reaction energy: -2.16 ± 0.03 eV

reactant: C=COC#[CH:1].ClC#CC1=[CH:2][S:3]1
product: C=C[O+]=C=[CH:1]/[CH:2]=C(\C#CCl)[S-:3]
bonds: broken C2–S3; formed C1–C2
barrier: 0.78 ± 0.03 eV
reaction energy: -1.50 ± 0.03 eV

reactant: C=CO[C:2]#[CH:1].Cl[C:3]#C[C:4]1=C[S:5]1
product: C=CO[C:2]1=[CH:1][C:3]1(Cl)C#[C:4]C=[S:5]
bonds: broken C4–S5; formed C1–C3, C2–C3
barrier: 0.81 ± 0.09 eV
reaction energy: -2.37 ± 0.03 eV

reactant: C#CO[CH:1]=[CH2:2].Cl[C:3]#CC1=[CH:4]S1
product: C#CO[C@@H:1]1[CH2:2][C:3](Cl)=C=C2S[C@H:4]21
bonds: formed C1–C4, C2–C3
barrier: 1.02 ± 0.03 eV
reaction energy: -1.95 ± 0.03 eV

* * *

reactant: Cl/C(Br)=[C:1]1\P[O:2]1
product: ClC(Br)=[C:1]=[PH+][O-:2]
bonds: broken C1–O2
barrier: 1.82 ± 0.02 eV
reaction energy: -0.12 ± 0.02 eV

reactant: Cl/[C:1](Br)=[C:2]1/O[PH:3]1
product: Cl[C@@:1]1(Br)[C@@H:2]2O[P:3]12
bonds: broken P3–H4; formed C1–P3, C2–H4
barrier: 2.13 ± 0.09 eV
reaction energy: 0.00 ± 0.02 eV

reactant: Cl/C(Br)=C1/[O:1][PH:2]1
product: Cl/C(Br)=C1/[OH+:1][P-:2]1
bonds: broken P2–H3; formed O1–H3
barrier: 2.46 ± 0.09 eV
reaction energy: 1.59 ± 0.09 eV

* * *

reactant: FCN[CH:4]=[CH2:3].O=N[CH:2](O)C#[N:1]
product: O=N[C:2](O)=C=[N:1][CH2:3][CH2:4]NCF
bonds: broken C2–H5; formed N1–C3, H5–C4
barrier: 1.73 ± 0.03 eV
reaction energy: -0.19 ± 0.03 eV